Lowest calculated barriers found (gas phase, electronic energies; products apart; closed-shell steps only)

CNCC(=C=O)CCO
  C=[NH+]C/C(=C/[O-])CCO   barrier 1.89 ± 0.03 eV   energy change +1.48 ± 0.03 eV
  CNCC1=C(O)OCC1   barrier 1.95 ± 0.03 eV   energy change -0.55 ± 0.03 eV
  CNCC1CCOC1=O   barrier 2.13 ± 0.03 eV   energy change -1.48 ± 0.03 eV
  C=C(C=O)CCO.C=N   barrier 2.43 ± 0.03 eV   energy change +0.51 ± 0.03 eV
  O=C1CNCC1CCO   barrier 2.89 ± 0.03 eV   energy change -0.95 ± 0.03 eV
  OCCC1=C(O)CNC1   barrier 3.27 ± 0.03 eV   energy change -0.46 ± 0.03 eV
  C=O.CNCC(C)=C=O   barrier 4.09 ± 0.03 eV   energy change +0.83 ± 0.03 eV

CC1=NP(C)NOC1C
  CC1=NP(C)(=N)OC1C   barrier 1.76 ± 0.09 eV   energy change -2.56 ± 0.03 eV
  CC1=NP(C)[NH+]([O-])C1C   barrier 2.23 ± 0.09 eV   energy change +0.74 ± 0.03 eV
  C=PNOC(C)C(C)=N   barrier 2.75 ± 0.03 eV   energy change +1.23 ± 0.03 eV
  C=C1NP(C)NOC1C   barrier 2.86 ± 0.03 eV   energy change +0.19 ± 0.03 eV
  C.CC1=C(C)ONP=N1   barrier 3.09 ± 0.03 eV   energy change +1.01 ± 0.03 eV
  C/P=N/OC(C)C(C)=N   barrier 3.68 ± 0.03 eV   energy change +0.97 ± 0.03 eV
  C/P=N\OC(C)C(C)=N   barrier 3.86 ± 0.03 eV   energy change +0.94 ± 0.03 eV